Calculated reactions, lowest barriers found (gas phase, no zero-point energy; products apart, ions in contact; closed-shell steps only; machine-learned potential)

Reactions of CCC[C@H](N=O)[C@@](N)(O)CO

| product | barrier (kcal/mol) | reaction energy (kcal/mol) |
|---|---|---|
| CCC/C=N\O.NC(=O)CO | 21.9 ± 0.8 | -15.8 ± 0.8 |
| CCC/C=N/O.N=C(O)CO | 26.4 ± 0.8 | -3.3 ± 0.8 |
| CCCC(N=O)C(=O)CO.N | 40.3 ± 0.8 | 11.1 ± 0.8 |
| CCCC(N=O)C(=N)CO.O | 58.1 ± 0.8 | 14.0 ± 0.8 |
| CCCCC(N)(O)CON=O | 72.3 ± 0.9 | 5.8 ± 0.8 |

Reactions of N[C@H]1CCN[C@@H]1N

| product | barrier (kcal/mol) | reaction energy (kcal/mol) |
|---|---|---|
| N=CC(N)CCN | 56.7 ± 0.5 | 8.4 ± 0.5 |
| N.NC1C=NCC1 | 59.0 ± 0.5 | 10.3 ± 0.5 |

Reactions of NO[C@H](O)[C@@H](N)C(=O)O

| product | barrier (kcal/mol) | reaction energy (kcal/mol) |
|---|---|---|
| N[C@@H]1[C@@H](O)ONC1(O)O | 45.5 ± 0.6 | 8.4 ± 0.6 |
| NC=C(O)O.NOC=O | 48.4 ± 0.6 | 28.4 ± 0.6 |
| NC(C=O)C(=O)O.NO | 52.2 ± 0.6 | 15.8 ± 0.6 |
| NO[C@@H]1OC(O)(O)[C@@H]1N | 56.5 ± 0.6 | 20.7 ± 0.6 |
| NO/C=C(/N)C(=O)O.O | 74.7 ± 0.6 | 21.3 ± 0.6 |
| NCC(O)ON.O=C=O | 79.4 ± 0.6 | -3.2 ± 0.6 |

Reactions of CPCC(=O)C(=O)CN

| product | barrier (kcal/mol) | reaction energy (kcal/mol) |
|---|---|---|
| C=PC.NCC(=O)C=O | 63.8 ± 0.6 | 34.0 ± 0.6 |
| CP1CC(=O)C(CN)O1 | 64.8 ± 2.1 | -20.0 ± 0.6 |
| CPCC(=O)/C(O)=C\N | 76.6 ± 0.6 | 0.0 ± 0.6 |

Reactions of CO/C=C1\SCON1C

| product | barrier (kcal/mol) | reaction energy (kcal/mol) |
|---|---|---|
| C/N=C1/SC1OC.C=O | 29.0 ± 0.6 | -4.6 ± 0.7 |

Reactions of C[C@H]1[C@H](Cl)[C@H]2C[C@@]12O

| product | barrier (kcal/mol) | reaction energy (kcal/mol) |
|---|---|---|
| C/C=C(\O)C/C=C/Cl | 47.0 ± 0.6 | -13.3 ± 0.6 |
| CC1=C[C@H]2C[C@@]12O.Cl | 62.3 ± 0.6 | 32.2 ± 0.6 |
| C[C@@H]1C(=O)CC[C@H]1Cl | 63.8 ± 0.6 | -43.7 ± 0.6 |
| C[C@H]1C(=O)[C@@H](C)[C@@H]1Cl | 68.2 ± 0.6 | -24.9 ± 0.6 |
| CC[C@H](Cl)[C@H]1CC1=O | 83.9 ± 0.6 | -1.9 ± 0.6 |

Reactions of CC#CN1CSN1

| product | barrier (kcal/mol) | reaction energy (kcal/mol) |
|---|---|---|
| CC#C[N-]C[S+]=N | 21.1 ± 2.1 | -3.5 ± 0.5 |
| CC#CN1CS1=N | 23.8 ± 2.1 | -1.6 ± 0.5 |
| C=[S+]N[N-]C#CC | 43.1 ± 0.6 | 19.1 ± 2.1 |

Reactions of C=C1COCC(=C)C1=CC

| product | barrier (kcal/mol) | reaction energy (kcal/mol) |
|---|---|---|
| C=CC1=C(C)COCC1=C | 36.4 ± 0.5 | -3.8 ± 0.4 |
| C=C(C)/C(=C\C)C(=C)C=O | 61.4 ± 0.5 | -4.4 ± 0.4 |
| C=C1COCC(=C)C12CC2 | 66.8 ± 0.5 | 8.3 ± 0.5 |

Reactions of CCN(OC)/C(CO)=N/N

| product | barrier (kcal/mol) | reaction energy (kcal/mol) |
|---|---|---|
| C=O.CC/N=C(/CO)NN | 40.1 ± 0.7 | -13.9 ± 0.7 |
| C=C(N=N)N(CC)OC.O | 52.9 ± 0.7 | 19.0 ± 0.7 |
| C=C.CON/C(CO)=N/N | 85.4 ± 0.7 | 27.3 ± 0.7 |
| C=O.CCN(/C=N/N)OC | 88.6 ± 0.7 | 22.4 ± 0.7 |

Reactions of CO/C(=C/F)C(C)CF

| product | barrier (kcal/mol) | reaction energy (kcal/mol) |
|---|---|---|
| C=C(C)/C(=C\F)OC.F | 62.9 ± 0.6 | 11.2 ± 0.6 |
| C[C@@H](CF)C(=O)[C@H](C)F | 72.1 ± 0.6 | -26.9 ± 0.6 |
| CC1CCO/C1=C/F.F | 90.2 ± 0.6 | -7.3 ± 0.6 |

Reactions of C=CC1=CC(=O)N1C

| product | barrier (kcal/mol) | reaction energy (kcal/mol) |
|---|---|---|
| C=C/C(C=C=O)=N\C | 11.5 ± 0.6 | -4.0 ± 0.6 |
| C=NC(=O)C=C=CC | 52.0 ± 0.6 | 0.9 ± 0.6 |
| CN1C(=O)C2CC=C21 | 53.6 ± 0.6 | 30.0 ± 0.6 |
| C#CC=C.CN=C=O | 54.1 ± 0.6 | 14.0 ± 0.6 |

Reactions of C=C/C=[O+]\COC

| product | barrier (kcal/mol) | reaction energy (kcal/mol) |
|---|---|---|
| C=CC[O+]=C.C=O | 32.0 ± 0.3 | 19.7 ± 0.3 |
| C=CCOC[O+]=C | 35.0 ± 0.3 | 15.7 ± 0.3 |